Isomers, calculated energies in kcal/mol (electronic energies, gas phase; best shapes found; machine-learned potential)

isomer,energy
CB1ON[C@](C)(CO)[C@H]1O,0.0
CB(ON)C(O)/C(C)=C/O,14.3 ± 0.7
CBONC(O)/C(C)=C/O,17.8 ± 0.7

isomer,energy
CCCCC1N=CN=C(C)O1,0.0
C=C1OC(CCCC)=NC1N,4.4 ± 0.8
CCCCC1=N[C@H]2N[C@@]2(C)O1,14.4 ± 0.8

isomer,energy
C/N=c1\s[pH]c(C)c1F,0.0
C=NC1=C(F)C(C)PS1,10.2 ± 0.6
C/N=C1\SP2[C@H](C)[C@@]12F,12.6 ± 0.6
C[C@H]1PSC2=NC[C@@]21F,17.5 ± 0.6
C=N[C@H]1SP2[C@H](C)[C@]12F,22.7 ± 0.6
C=NC(=S)/C(F)=C(/C)P,34.1 ± 0.6

isomer,energy
C#CC=C=NC,0.0
C=C1C=C=CN1,10.6 ± 2.0
C#C/C=C1/CN1,13.0 ± 0.4
C#C[C@H]1[C@H]2CN12,22.4 ± 0.4